Computed reactions, easiest found (gas phase, no zero-point energy; relative to separate molecules; products apart, ions in contact; closed-shell steps only)

Start: CBC.CO[N+](=O)[O-]

| product | barrier (kJ/mol) | reaction energy (kJ/mol) | kind |
|---|---|---|---|
| CO[NH+]([O-])OB(C)C | 107 ± 3 | -138 ± 2 | addition |
| CBCON(O)OC | 201 ± 2 | 30 ± 2 | addition |
| C[BH-]1CON(O)[O+]1C | 230 ± 2 | -3 ± 2 |  |

Start: CCO.CO[N+](=O)[O-]

| product | barrier (kJ/mol) | reaction energy (kJ/mol) | kind |
|---|---|---|---|
| CCO[N+](=O)[O-].CO | 186 ± 2 | 0 ± 2 |  |

Start: C=[O+][O-].NCCO[N+](=O)[O-]

| product | barrier (kJ/mol) | reaction energy (kJ/mol) | kind |
|---|---|---|---|
| NCCO[N+]1([O-])OCOO1 | 41 ± 3 | -30 ± 3 | [3+2] cycloaddition |
| C=O.O=[N+]([O-])OCC[NH2+][O-] | 182 ± 9 | -157 ± 3 | substitution at oxygen |
| NCCOOCO[N+](=O)[O-] | 186 ± 3 | -208 ± 3 |  |

Start: C=[O+][O-].O=[N+]([O-])OCB(O)O

| product | barrier (kJ/mol) | reaction energy (kJ/mol) | kind |
|---|---|---|---|
| O=[N+](OCO[O-])OCB(O)O | 55 ± 3 | -4 ± 3 | addition |
| [O-][N+]1(OCB(O)O)OCOO1 | 56 ± 3 | -17 ± 3 | [3+2] cycloaddition |

Start: C=[O+][O-].CO[N+](=O)[O-]

| product | barrier (kJ/mol) | reaction energy (kJ/mol) | kind |
|---|---|---|---|
| CO[N+]1([O-])OCOO1 | 36 ± 2 | -31 ± 2 | [3+2] cycloaddition |

Start: C#CCO[N+](=O)[O-].O=CO

| product | barrier (kJ/mol) | reaction energy (kJ/mol) | kind |
|---|---|---|---|
| C#CCO.O=CO[N+](=O)[O-] | 164 ± 3 | 54 ± 3 |  |
| O=[N+]([O-])OC=C=CC(O)O | 173 ± 3 | 2 ± 3 | addition |
| O=CO/C=C/CO[N+](=O)[O-] | 240 ± 3 | -123 ± 3 | addition |
| O=[N+]([O-])OC=C=COCO | 245 ± 3 | 44 ± 3 | addition |
| C#CCON(O)OC(=O)O | 246 ± 3 | -32 ± 3 | addition |
| C#CCON1OOC(O)O1 | 262 ± 3 | 256 ± 3 | [3+2] cycloaddition |

Start: C#[N+][O-].C=C(C)CO[N+](=O)[O-]

| product | barrier (kJ/mol) | reaction energy (kJ/mol) | kind |
|---|---|---|---|
| CC1(CO[N+](=O)[O-])CC=NO1 | 47 ± 3 | -200 ± 3 | [3+2] cycloaddition |
| CC1(CO[N+](=O)[O-])C=NOC1 | 60 ± 3 | -179 ± 3 | [3+2] cycloaddition |

Start: CC(C)(C)CO[N+](=O)[O-].c1ccoc1

| product | barrier (kJ/mol) | reaction energy (kJ/mol) | kind |
|---|---|---|---|
| CC(C)(C)CON1O[C@@H]2OC=C[C@@H]2O1 | 149 ± 4 | 15 ± 4 | [3+2] cycloaddition |

Start: CO[N+](=O)[O-].c1ccoc1

| product | barrier (kJ/mol) | reaction energy (kJ/mol) | kind |
|---|---|---|---|
| CON1O[C@@H]2OC=C[C@@H]2O1 | 147 ± 3 | 16 ± 3 | [3+2] cycloaddition |
| CO[C@@H]1C=CO[C@@H]1[N+](=O)[O-] | 219 ± 3 | -89 ± 3 |  |
| O=[N+]([O-])OCC1C=CCO1 | 269 ± 3 | -20 ± 3 | addition |

Start: CC(C)CO[N+](=O)[O-].NN

| product | barrier (kJ/mol) | reaction energy (kJ/mol) | kind |
|---|---|---|---|
| CC(C)CO.NN[N+](=O)[O-] | 136 ± 3 | -70 ± 3 |  |

Start: O=CCO[N+](=O)[O-].[N-]=[N+]=N

| product | barrier (kJ/mol) | reaction energy (kJ/mol) | kind |
|---|---|---|---|
| [N-]=[N+]=NC(O)CO[N+](=O)[O-] | 100 ± 3 | -60 ± 3 | addition |
| O=[N+]([O-])OCC1N=NNO1 | 151 ± 3 | 70 ± 3 | [3+2] cycloaddition |
| N=[N+]=N.O=CC=O.O=N[O-] | 264 ± 9 | 147 ± 9 |  |

Start: Br.C[Si](C)(C)CO[N+](=O)[O-]

| product | barrier (kJ/mol) | reaction energy (kJ/mol) | kind |
|---|---|---|---|
| C[Si](C)(C)CO[N+]([O-])(O)Br | 127 ± 3 | 109 ± 3 | addition |